Isomers by computed energy, kcal/mol (gas phase, no zero-point energy; best shapes found; ±0.6 kcal/mol)

| isomer | energy |
|---|---|
| C[C@]1(F)C(=N)C[C@@H](O)C1=S | 0.0 |
| C=C(N)C(C)(F)C(=S)C=O | 12.1 |
| C=C1NS/C(=C\O)C1(C)F | 16.5 |
| C[C@]1(F)[C@]2(N)CS[C@]12C=O | 22.3 |
| C/C(F)=C(/N)COC=C=S | 38.3 |
| C/C(F)=C(\N)COC=C=S | 40.5 |

---

| isomer | energy |
|---|---|
| C=C1C(=O)CCNC=C1C | 0.0 |
| C=CC(=O)/C(C)=C(\C)C=N | 15.3 |
| CC1=CNC[C@H]2C(=O)[C@@]12C | 21.9 |
| CC1=C(C)C([O-])=CC[NH+]=C1 | 29.0 |

---

| isomer | energy |
|---|---|
| CC(CCN)PS | 0.0 |
| CPNCCCS | 7.5 |
| CPC(S)CCN | 10.4 |
| C[PH2]1SC1CCN | 32.7 |

---

| isomer | energy |
|---|---|
| C[C@H]1C=NC[C@H]1F | 0.0 |
| C=C(/C=N/C)CF | 17.2 |
| C=N/C=C(/C)CF | 19.2 |
| C=C(C)/C=N\CF | 20.5 |
| C/N=C\C(C)=C/F | 22.6 |
| C/N=C\C(C)=C\F | 22.8 |